Calculated reaction path (gas phase, no zero-point energy; machine-learned potential, ±0.6 kcal/mol)

CSC1CN(O)ON1 → CSC(CN=O)NO

16
reactant, positions in Å
C -1.04 1.23 2.25
S -1.12 -0.37 1.43
C -0.16 -0.01 -0.03
C -0.24 -1.13 -1.06
N 0.95 -0.90 -1.87
O 0.61 0.26 -2.64
O 1.93 -0.51 -0.95
N 1.27 0.07 0.26
H -1.60 1.14 3.17
H -0.01 1.50 2.48
H -1.50 2.00 1.63
H -0.49 0.93 -0.47
H -0.13 -2.11 -0.58
H -1.12 -1.11 -1.68
H 1.24 0.21 -3.37
H 1.46 -0.66 0.95

16
transition state, 33.2 kcal/mol above the reactant
C -1.09 1.40 1.99
S -0.99 -0.31 1.44
C -0.08 -0.09 -0.08
C -0.30 -1.28 -1.05
N 0.57 -1.24 -2.21
O 0.64 -0.01 -2.71
O 2.06 -0.25 -0.92
N 1.35 0.01 0.18
H -1.65 1.39 2.93
H -0.10 1.81 2.17
H -1.63 2.00 1.26
H -0.40 0.82 -0.58
H -0.15 -2.24 -0.56
H -1.33 -1.20 -1.41
H 1.46 0.26 -1.88
H 1.69 -0.54 0.96

16
product, -6.5 kcal/mol relative to the reactant
C -1.14 1.52 1.77
S -1.23 -0.20 1.23
C -0.10 -0.13 -0.18
C -0.24 -1.41 -0.98
N 0.12 -1.29 -2.44
O -0.15 -0.22 -2.92
O 2.16 -0.14 -0.74
N 1.24 0.09 0.35
H -1.72 1.59 2.69
H -0.11 1.80 1.97
H -1.57 2.18 1.02
H -0.37 0.71 -0.81
H 0.39 -2.21 -0.59
H -1.27 -1.77 -1.00
H 2.60 0.70 -0.84
H 1.44 -0.67 0.99

Bond lengths, start to saddle to product (Å; atoms in order): N5-O7 1.40, 2.20, 2.90; O6-H15 0.96, 1.20, 3.56; O7-H15 2.62, 1.24, 0.96


O=C(O)[C@H]1N[C@H]1c1ccco1 → [O-]/C(O)=C/[NH+]=C/c1ccco1 (ring opening)

18
reactant, positions in Å
C -1.17 -0.28 -1.68
N -0.77 1.11 -1.87
C 0.25 0.15 -1.49
C -1.95 -0.72 -0.50
O -2.46 -1.81 -0.40
O -2.04 0.23 0.46
C 0.85 0.19 -0.14
C 1.40 -0.76 0.66
C 1.79 -0.09 1.86
C 1.45 1.21 1.70
O 0.88 1.40 0.48
H -1.42 -0.82 -2.58
H -1.03 1.65 -1.04
H 0.93 -0.11 -2.29
H -2.52 -0.17 1.19
H 1.49 -1.81 0.42
H 2.26 -0.53 2.73
H 1.55 2.08 2.31

18
transition state, 30.5 kcal/mol above the reactant
C -1.62 -0.09 -1.90
N -0.54 0.81 -1.81
C 0.34 -0.05 -1.24
C -2.28 -0.69 -0.76
O -3.17 -1.51 -0.86
O -1.89 -0.22 0.45
C 0.94 0.16 0.03
C 1.84 -0.59 0.76
C 2.10 0.15 1.95
C 1.35 1.29 1.85
O 0.64 1.31 0.70
H -2.04 -0.32 -2.87
H -0.65 1.75 -1.46
H 0.68 -0.87 -1.84
H -2.45 -0.69 1.08
H 2.25 -1.54 0.47
H 2.75 -0.12 2.76
H 1.23 2.13 2.50

18
product, 3.3 kcal/mol relative to the reactant
C -2.11 -0.07 -1.42
N -1.03 0.30 -0.70
C -0.08 -0.36 -0.04
C -2.54 -1.41 -1.66
O -3.51 -1.72 -2.32
O -1.75 -2.37 -1.07
C 0.94 0.38 0.63
C 2.03 0.00 1.36
C 2.67 1.21 1.77
C 1.94 2.23 1.27
O 0.87 1.74 0.57
H -2.69 0.73 -1.84
H -0.91 1.30 -0.65
H -0.09 -1.43 -0.03
H -2.17 -3.20 -1.32
H 2.33 -1.01 1.57
H 3.57 1.31 2.36
H 2.02 3.30 1.31

Bond lengths, start to saddle to product (Å; atoms in order): C1-C3 1.50, 2.07, 2.47


CCS/N=C/N/C=N/C → CCS/N=C/N=C/NC ([1,3] hydrogen shift)

20
reactant, positions in Å
C -0.14 -0.84 -3.19
C -0.09 0.68 -3.11
S -1.34 1.38 -2.01
N -0.71 0.77 -0.55
C -1.55 0.66 0.41
N -1.17 0.27 1.67
C 0.13 -0.00 2.05
N 0.37 -0.43 3.22
C 1.77 -0.67 3.54
H 0.65 -1.21 -3.84
H 0.00 -1.27 -2.20
H -1.10 -1.17 -3.58
H -0.29 1.14 -4.07
H 0.88 1.03 -2.76
H -2.61 0.86 0.31
H -1.88 0.12 2.36
H 0.87 0.19 1.27
H 2.44 -0.44 2.71
H 1.89 -1.72 3.81
H 2.05 -0.08 4.40

20
transition state, 45.3 kcal/mol above the reactant
C -0.10 -0.87 -3.04
C -0.20 0.64 -3.21
S -1.43 1.39 -2.14
N -0.73 0.93 -0.67
C -1.48 0.95 0.37
N -0.98 0.65 1.62
C 0.31 0.33 1.82
N 0.31 -0.49 2.83
C 1.47 -0.96 3.55
H 0.67 -1.27 -3.70
H 0.16 -1.11 -2.01
H -1.05 -1.35 -3.28
H -0.51 0.91 -4.22
H 0.76 1.12 -3.01
H -2.54 1.20 0.35
H -0.99 -0.23 2.68
H 1.16 0.68 1.25
H 2.39 -0.61 3.07
H 1.48 -2.05 3.57
H 1.46 -0.59 4.58

20
product, 0.9 kcal/mol relative to the reactant
C -0.38 -1.06 -3.28
C -0.03 0.41 -3.19
S -1.14 1.36 -2.14
N -0.72 0.62 -0.67
C -1.55 0.76 0.30
N -1.31 0.26 1.57
C -0.07 0.20 1.91
N 0.34 -0.43 3.03
C 1.67 -0.30 3.57
H 0.34 -1.59 -3.89
H -0.38 -1.50 -2.28
H -1.38 -1.19 -3.70
H -0.10 0.90 -4.17
H 0.98 0.56 -2.82
H -2.52 1.25 0.19
H -0.38 -0.86 3.58
H 0.72 0.66 1.32
H 2.32 0.13 2.81
H 2.07 -1.28 3.84
H 1.69 0.34 4.45

Bond lengths, start to saddle to product (Å; atoms in order): N6-H16 1.00, 1.37, 2.48; N8-H16 2.47, 1.34, 1.01